Calculated reaction energies (gas phase, electronic energies; products apart; closed-shell steps only; machine-learned potential)

reactant: CC1=C(O)[O:2][O:1]1
product: CC(C(O)=[O:2])=[O:1]
bonds: broken O1–O2
reaction energy: -107.6 ± 0.2 kcal/mol

reactant: C[C@H]([C@]1(C)C[PH:2]1)[N:1]=O
product: CC1C2(C)C[P:2]2[NH+:1]1[O-]
bonds: broken P2–H3; formed N1–P2, N1–H3
reaction energy: 4.7 ± 0.6 kcal/mol

reactant: O=C/C=[C:1]1\C=C[CH2:2]1
product: O=CC=[C:1]=CC=[CH2:2]
bonds: broken C1–C2
reaction energy: 2.8 ± 0.3 kcal/mol

reactant: C(/C=[C:2]1/C[CH:4]=[CH:3]1)=[O:1]
product: C1=C[C@:2]23C[C@H:4]2[C@H:3]3[O:1]1
bonds: formed O1–C3, C2–C4
reaction energy: 22.9 ± 0.3 kcal/mol

reactant: C(/C=C1\C=[CH:2]C1)=[O:1]
product: C1=C[O:1][CH:2]2C=C1C2
bonds: formed O1–C2
reaction energy: 53.6 ± 0.3 kcal/mol

reactant: O=[CH:1]/[CH:2]=C1\C=CC1
product: C1=CC(=[CH2:2])C1.[O+]#[C-:1]
bonds: broken C1–C2, C1–H3; formed C2–H3
reaction energy: 4.9 ± 0.3 kcal/mol

reactant: O=[CH:1]/[CH:2]=[C:3]1/CC=[CH:4]1
product: O=[CH:1]/[CH:4]=C\C[C:3]#[CH:2]
bonds: broken C1–C2, C3–C4; formed C1–C4
reaction energy: 10.4 ± 0.3 kcal/mol

reactant: O=C/[CH:1]=C1\C=C[CH2:2]1
product: O=C[CH2:1]C1=CC=[CH:2]1
bonds: broken C2–H3; formed C1–H3
reaction energy: 39.5 ± 0.3 kcal/mol

reactant: O=C=C1CSN[CH2:1]C1=[O:2]
product: O=C=C1CSN[CH:1]=C1[OH:2]
bonds: broken C1–H3; formed O2–H3
reaction energy: 11.5 ± 0.6 kcal/mol

reactant: O=C1C[NH:4][S:3][CH2:2]C1=[C:1]=O
product: O=C(C[N:4]=[S:3])C([CH:1]=O)=[CH2:2]
bonds: broken C2–S3, N4–H5; formed C1–H5
reaction energy: 36.0 ± 2.1 kcal/mol

reactant: O=C=C1CS[NH:1]C[C:2]1=[O:3]
product: O=C=C1CS[N:1]2C[C:2]12[OH:3]
bonds: broken N1–H4; formed N1–C2, O3–H4
reaction energy: 27.3 ± 0.7 kcal/mol

reactant: O=C=[C:1]1[CH2:2]SNC[C:3]1=O
product: O=C=[C:1]=[CH:2]SNC[CH:3]=O
bonds: broken C1–C3, C2–H4; formed C3–H4
reaction energy: 34.3 ± 0.7 kcal/mol